Calculated reactions, lowest barriers found (electronic energies, gas phase; products apart; closed-shell steps only)

C/N=C1/C=CCO1
- C=CC1C(=O)N1C: reaction energy +30.5 ± 0.5 kcal/mol   barrier 57.0 ± 0.5 kcal/mol  ([3,3] sigmatropic shift)
- CN=C=CCC=O: reaction energy +22.2 ± 0.5 kcal/mol   barrier 65.5 ± 0.5 kcal/mol
- CNC1=C=CCO1: reaction energy +42.4 ± 0.5 kcal/mol   barrier 72.8 ± 0.5 kcal/mol  ([1,3] hydrogen shift)
- CN=C=CC1CO1: reaction energy +43.3 ± 0.5 kcal/mol   barrier 75.8 ± 0.5 kcal/mol  ([1,3] shift of a group)
- CN=C=C/C=C\O: reaction energy +26.3 ± 0.5 kcal/mol   barrier 81.5 ± 0.5 kcal/mol
- CNc1ccco1: reaction energy -1.9 ± 0.5 kcal/mol   barrier 94.0 ± 0.5 kcal/mol  ([1,5] hydrogen shift)
CCC1(CC)NO[SiH2]C1C
- CCC1(CC)[NH2+]O[SiH2][C-]1C: reaction energy +55.3 ± 0.7 kcal/mol   barrier 66.8 ± 0.7 kcal/mol  (hydrogen shift)
- CC.CCC1=NO[SiH2]C1C: reaction energy +5.9 ± 0.7 kcal/mol   barrier 95.2 ± 0.7 kcal/mol  (loss of ethane)
- CC.CCC1=C(C)[SiH2]ON1: reaction energy +13.4 ± 0.7 kcal/mol   barrier 100.4 ± 0.7 kcal/mol  (loss of ethane)
CC1(N)CCN1N=C=O
- CC12CCN1N=C(O)N2: reaction energy -3.4 ± 0.6 kcal/mol   barrier 47.4 ± 0.6 kcal/mol
- CC(=N)CC/N=N/C=O: reaction energy +5.9 ± 0.6 kcal/mol   barrier 47.6 ± 0.7 kcal/mol
- C=C(C)N.C=NN=C=O: reaction energy +13.8 ± 0.6 kcal/mol   barrier 49.5 ± 2.1 kcal/mol  (retro-[2+2] cycloaddition)
- CC(=N)CCNN=C=O: reaction energy -3.9 ± 0.6 kcal/mol   barrier 55.2 ± 0.8 kcal/mol
- C=C(N)CC/N=N/C=O: reaction energy +8.3 ± 0.6 kcal/mol   barrier 56.1 ± 0.6 kcal/mol